Computed reactions and their energies (gas phase, electronic energies; relative to separate molecules; ±0.03 eV)

Reactant: C=C(Cl)C(=O)Cl.O/N=C(\F)Cl
Product: C=C(Cl)C(O)(Cl)/[N+]([O-])=C(/F)Cl
Reaction energy: 0.53 eV

Reactant: C=C(Cl)C(=O)Cl.O/N=C(\F)Cl
Product: C[C@@](Cl)(C(=O)Cl)[C@@](F)(Cl)N=O
Reaction energy: -0.31 eV

Reactant: C=C(Cl)C(=O)Cl.O/N=C(\F)Cl
Product: C=C(Cl)[C@@](O)(Cl)[C@@](F)(Cl)N=O
Reaction energy: 0.47 eV